[1,2] hydrogen shift, calculated barrier and reaction energy (gas phase, electronic energies; closed-shell steps only)

(barrier, reaction energy; kcal/mol)
- CC1=CC2CN=C1C2 → CC1=CC2C=[NH+][C-]1C2: 56.8 ± 2.1, +17.6 ± 2.1
- C[C@@]1(O)CC/C(=N\O)[C@H]1Cl → C[C@@]1(O)CC/C(=[NH+]\[O-])[C@H]1Cl: 57.1 ± 0.7, +10.9 ± 0.7
- CC1=CN(CF)O1 → CC1[C]N(CF)O1: 59.5 ± 0.5, +29.4 ± 0.5
- CC1N=CSN1C → C[C-]1[NH+]=CSN1C: 77.2 ± 0.5, +45.1 ± 0.5
- C=C[CH+]COC → C=CC/C=[O+]/C: 4.8 ± 0.3, -18.2 ± 0.3
- C=NC(C)C[SiH3] → C=[NH+][C-](C)C[SiH3]: 67.9 ± 0.4, +28.8 ± 0.4
- C/N=N/S → C/N=[NH+]/[S-]: 51.5 ± 0.4, +7.9 ± 0.3
- CC12C[SiH]1[BH-](Cl)C(N)=[S+]2 → C[C@@]12C[Si@@H]1B(Cl)[C@@H](N)S2: 19.3 ± 0.6, +13.0 ± 0.6
- C1=CNOC1 → [C]1CCON1: 58.9 ± 0.3, +18.0 ± 0.4
- CC1(C)COC=C1N → CC1(C)CO[C]C1N: 59.9 ± 0.6, +40.8 ± 0.6
- C=C(CBr)/N=N/C → C=[NH+][N-]C(=C)CBr: 64.7 ± 0.5, +16.4 ± 0.5
- C=C[CH+]C=O → C=CCC#[O+]: 16.0 ± 0.2, -33.1 ± 0.2